Easiest reactions found, calculated (gas phase, no zero-point energy; products apart, ions in contact; closed-shell steps only; ±0.8 kcal/mol)

reaction, reaction energy, barrier (kcal/mol)
COCC(C#N)C=[N+](C)C>>[CH2-]/[N+](C)=C\C(C#[NH+])COC,+56,62
COCC(C#N)C=[N+](C)C>>C/N=C/C(C#[N+]C)COC,+15,76
COCC(C#N)C=[N+](C)C>>C.C[N+](C)=CC(C#N)C=O,+7,96
CN(C)C(O)C(=C=O)CCF>>CNC.O=C=C(C=O)CCF,+6,38
CN(C)C(O)C(=C=O)CCF>>CN1CC(O)=C(CCF)C1O,-16,74
C=C=C(F)P(N)C(=C)CNS>>C=C1C[C@@]2(CNS)P(N)[C@@]12F,-10,30
C=C=C(F)P(N)C(=C)CNS>>C#CCNS.C=C/C(F)=P/N,+21,54